Addition, calculated (electronic energies, gas phase; relative to separate molecules; closed-shell steps only; from a machine-learned potential)

(barrier, reaction energy; kJ/mol)
- C=CC(=O)Cc1ccccc1.S → CC(S)C(=O)Cc1ccccc1: 196 ± 9, -95 ± 4
- C=CC(=O)CCl.C=P → C=PC/C=C(\O)CCl: 127 ± 2, -86 ± 2
- C#N.CC(=O)/C=C\CCl → CC(=C=CCCl)OC=N: 208 ± 3, +70 ± 3
- C=CC(=O)CCCl.Cl → CC(Cl)C(=O)CCCl: 169 ± 2, -79 ± 2
- C=COC.CC/C=C/C(C)=O → C/C=C/[C@H](C(C)=O)[C@H](C)OC: 155 ± 2, -83 ± 2
- CC(=O)/C=C/c1cccs1.N → CC(=O)CC(N)c1cccs1: 210 ± 3, -40 ± 3
- C=CC(=O)CCF.F → O/C(=C\CF)CCF: 101 ± 2, -10 ± 2
- CC/C=C/C(C)=O.P → CCC/C=C(/C)OP: 172 ± 3, -58 ± 2
- CC(=O)/C=C\P(C)C.Cl → CC(=O)C(Cl)CP(C)C: 169 ± 3, -78 ± 3
- C1=CCC=C1.CS/C=C/C(C)=O → CS/C=C/C(C)(O)C1C=CC=C1: 127 ± 4, -31 ± 4
- C/C(O)=C/CP.N=C(CN)NO → CC(=O)[C@H](CP)N[C@H](CN)NO: 209 ± 4, -51 ± 4
- C=CC(=O)CC(=C)C.CP(C)C → C=C(C)C/C(O)=C/CCP(C)C: 213 ± 4, -55 ± 4
- BC.CC(=O)/C=C/F → CBC(F)CC(C)=O: 14 ± 2, -132 ± 2
- C#CCC(=O)C=C.O → C=CC(=O)CC(=C)O: 201 ± 1, -136 ± 1
- BO.C=CC(=O)CC(C)=O → C/C=C(/CC(C)=O)OBO: 45 ± 3, -222 ± 3
- C=CC(=O)CC1CCC1.CC(=O)O → CC(=O)OCCC(=O)CC1CCC1: 227 ± 2, -61 ± 2
- CC(=O)/C=C/Cl.CS → CSC(Cl)/C=C(/C)O: 84 ± 2, -63 ± 2
- CC(=O)/C=C/CF.CS → C/C(O)=C/C(CF)CS: 196 ± 3, -61 ± 3
- Br.C#C/C=C\C(C)=O → CC(=O)CC=C=CBr: 142 ± 2, -69 ± 3
- C=CC(=O)COC(C)=O.F → CC(=O)OCC(=O)C(C)F: 221 ± 3, -61 ± 3
- CC(=O)/C=C/C(C)C.NO → CC(=O)CC(ON)C(C)C: 168 ± 3, -64 ± 3
- C=CC(=O)CC.CCO → CCOC(C)C(=O)CC: 224 ± 2, -67 ± 2
- CC(=O)/C=C\C#N.P → C/C(O)=C/C(P)C#N: 152 ± 2, -63 ± 2
- C=CC(=O)CC=O.CNC → CN(C)C/C=C(\O)CC=O: 32 ± 3, -73 ± 3
- C=CC(=O)CC1CCC1.Cl → O=C(CCCl)CC1CCC1: 174 ± 3, -76 ± 3